Calculated start, saddle point and product (gas phase, no zero-point energy; from a machine-learned potential, ±0.7 kcal/mol)

N#CC1(F)N=C=CCN1O → C=CC#N.N#C/C(F)=N\O (retro-[4+2] cycloaddition)

14
reactant, positions in Å
N 0.6 -1.4 -3.3
C 0.5 -0.8 -2.3
C 0.5 -0.0 -1.0
F 1.7 0.6 -0.8
N -0.7 0.9 -1.1
C -0.6 1.6 -0.0
C -0.2 1.4 1.2
C 0.1 -0.1 1.4
N 0.2 -0.9 0.1
O -1.0 -1.6 -0.1
H 0.2 2.1 1.9
H 1.0 -0.1 1.9
H -0.7 -0.7 2.0
H -1.7 -1.0 -0.4

14
transition state, 11.9 kcal/mol above the reactant
N 0.5 -1.2 -3.3
C 0.6 -0.8 -2.2
C 0.7 -0.2 -0.9
F 1.7 0.6 -0.7
N -1.1 1.1 -1.1
C -0.8 1.5 -0.0
C -0.2 1.4 1.2
C 0.0 -0.1 1.5
N 0.3 -0.9 0.2
O -0.8 -1.7 -0.1
H 0.4 2.1 1.6
H 0.9 -0.2 2.1
H -0.8 -0.6 1.9
H -1.5 -1.1 -0.5

14
product, -32.6 kcal/mol relative to the reactant
N 0.2 -0.8 -3.6
C 0.7 -0.9 -2.6
C 1.2 -1.2 -1.3
F 2.5 -0.9 -1.2
N -1.3 1.0 -1.0
C -0.9 1.3 0.1
C -0.5 1.7 1.4
C -0.2 0.8 2.3
N 0.6 -1.6 -0.3
O -0.7 -1.9 -0.4
H -0.4 2.8 1.6
H 0.2 1.1 3.3
H -0.2 -0.2 2.1
H -1.1 -1.3 -1.1

Bond lengths, start to saddle to product (Å; atoms in order): C3–N5 1.49, 2.22, 3.32; C8–N9 1.47, 1.54, 3.62